Calculated reaction energies (gas phase, no zero-point energy; reactants and products apart; closed-shell steps only)

reactant: C[N:1]1[C@@H]2CO[NH:2][C@H:3]1C2
product: C[NH:1]C1CO[N:2]=[CH:3]C1
bonds: broken N1-C3, N2-H4; formed N1-H4
reaction energy: -21.9 ± 0.6 kcal/mol

reactant: C[N:1]1[C@H:2]2CON[C@@H:3]1[CH2:4]2
product: C/[N:1]=[CH:2]/CON[CH:3]=[CH2:4]
bonds: broken N1-C3, C2-C4
reaction energy: 1.0 ± 0.6 kcal/mol

reactant: C[N:1]1[C@@H:2]2CON[C@H:3]1[CH2:4]2
product: C/[N:1]=[CH:3]/NOC[CH:2]=[CH2:4]
bonds: broken N1-C2, C3-C4
reaction energy: -1.6 ± 0.6 kcal/mol

reactant: CN1[C@H]2CO[NH:1][C@@H:2]1[CH2:3]2
product: CN1C(CO[NH2:1])[CH:3]=[CH:2]1
bonds: broken N1-C2, C3-H4; formed N1-H4
reaction energy: 15.4 ± 0.6 kcal/mol

reactant: CN1[C@H]2C[O:1][NH:2][C@@H:3]1C2
product: CN1[C@H]2C[O:1][C@:3]1([NH2:2])C2
bonds: broken O1-N2, C3-H4; formed O1-C3, N2-H4
reaction energy: -37.7 ± 0.6 kcal/mol

reactant: CS[c:1]1[nH]oso[cH:2]1.O[C@H]1C[C@]1(Br)[SH:3]
product: CS[C@@:1]1([S:3][C@@]2(Br)C[C@@H]2O)NOSO[CH2:2]1
bonds: broken S3-H4; formed C1-S3, C2-H4
reaction energy: -22.0 ± 1.0 kcal/mol

reactant: COC(=O)C(=O)CC(=O)[CH:1]1[CH2:2][O:3]1
product: COC(=O)C(=O)CC(=O)[CH2:1][CH:2]=[O:3]
bonds: broken C1-O3, C2-H4; formed C1-H4
reaction energy: -21.0 ± 0.5 kcal/mol

reactant: COC(=O)C(=O)CC(=[O:1])[CH:2]1CO1
product: COC(=O)C(=O)C/C([OH:1])=[C:2]1/CO1
bonds: broken C2-H3; formed O1-H3
reaction energy: 21.9 ± 0.5 kcal/mol

reactant: O=C(CC(=O)[C:1](=O)[O:2][CH3:3])C1CO1
product: O=C(CC(=O)[CH:1]=O)C1CO1.[O:2]=[CH2:3]
bonds: broken C1-O2, C3-H4; formed C1-H4
reaction energy: 33.6 ± 0.5 kcal/mol

reactant: CC(O)/C(Br)=C(S)\[N:1]=C\[NH2:2]
product: CC(O)/C(Br)=C(/S)[NH:1]C=[NH:2]
bonds: broken N2-H3; formed N1-H3
reaction energy: 5.8 ± 0.7 kcal/mol

reactant: C[CH:1](/C(Br)=C(S)\N=[CH:3]\N)[OH:2]
product: C/[CH:1]=C(Br)\C(S)=N/[CH:3](N)[OH:2]
bonds: broken C1-O2; formed O2-C3
reaction energy: 5.8 ± 0.7 kcal/mol

reactant: C[CH:1](/C(Br)=C(\N=C\N)[SH:3])[OH:2]
product: C/[CH:1]=C(\Br)C(/N=C/N)=[S:3].[OH2:2]
bonds: broken C1-O2, S3-H4; formed O2-H4
reaction energy: 3.5 ± 0.7 kcal/mol

reactant: N/[CH:3]=N/C(S)=C(/Br)[CH:2](O)[CH3:1]
product: N[CH:3](/N=C(S)\C(Br)=[CH:2]\O)[CH3:1]
bonds: broken C1-C2; formed C1-C3
reaction energy: 7.6 ± 0.7 kcal/mol